Computed reactant, transition state and product (gas phase, electronic energies; ±3 kJ/mol)

C=C(N)CC(C)(C)NC → CNC(C)(C)CC(C)=N

25
reactant, positions in Å
C 2.053 -1.099 -1.842
C 0.734 -1.113 -1.610
N -0.054 -2.254 -1.810
C -0.028 0.121 -1.215
C -0.203 0.374 0.297
C 1.144 0.696 0.931
C -0.819 -0.841 0.995
N -1.063 1.564 0.368
C -1.363 2.080 1.695
H 2.607 -0.177 -1.781
H 2.587 -1.997 -2.123
H 0.469 -3.112 -1.872
H -0.829 -2.342 -1.175
H -1.022 0.070 -1.669
H 0.465 1.000 -1.627
H 1.050 0.833 2.007
H 1.554 1.607 0.498
H 1.842 -0.122 0.754
H -1.781 -1.099 0.546
H -0.158 -1.706 0.930
H -0.986 -0.641 2.052
H -1.930 1.360 -0.113
H -0.461 2.486 2.148
H -1.792 1.346 2.388
H -2.072 2.899 1.593

25
transition state, 337 kJ/mol above the reactant
C 2.067 -1.201 -1.772
C 0.658 -1.178 -1.624
N -0.231 -2.217 -1.911
C -0.014 0.117 -1.216
C -0.275 0.349 0.284
C 1.037 0.562 1.029
C -1.044 -0.820 0.903
N -1.043 1.604 0.314
C -1.355 2.152 1.626
H 2.652 -0.369 -1.414
H 2.571 -2.102 -2.091
H 0.309 -3.012 -2.266
H 0.841 -1.954 -0.744
H -0.974 0.132 -1.732
H 0.573 0.960 -1.577
H 0.865 0.694 2.097
H 1.549 1.446 0.649
H 1.691 -0.300 0.908
H -1.946 -1.035 0.330
H -0.451 -1.733 0.928
H -1.322 -0.590 1.932
H -1.908 1.453 -0.192
H -0.452 2.545 2.091
H -1.818 1.445 2.323
H -2.040 2.987 1.492

25
product, -11 kJ/mol relative to the reactant
C 1.975 -1.504 -1.358
C 0.524 -1.198 -1.629
N -0.273 -2.019 -2.197
C -0.027 0.146 -1.233
C -0.291 0.380 0.268
C 1.003 0.637 1.032
C -1.024 -0.824 0.863
N -1.095 1.612 0.297
C -1.469 2.127 1.606
H 2.596 -0.614 -1.461
H 2.335 -2.273 -2.037
H 0.216 -2.882 -2.432
H 2.099 -1.871 -0.339
H -0.978 0.248 -1.756
H 0.636 0.941 -1.583
H 0.800 0.821 2.087
H 1.515 1.507 0.624
H 1.668 -0.222 0.979
H -1.924 -1.046 0.289
H -0.397 -1.715 0.845
H -1.303 -0.637 1.899
H -1.935 1.449 -0.244
H -0.601 2.556 2.104
H -1.918 1.387 2.280
H -2.189 2.929 1.463

Changing bonds at start, saddle and product (Å; atoms numbered as listed): N3–H13 1.01, 1.61, 3.02; C1–H13 3.21, 1.77, 1.09